Isomers by computed energy, eV (gas phase, no zero-point energy; best shapes found; from a machine-learned potential)

C/C=C(/C)NP(Br)C(C)=N < C=C(N)P(Br)N/C(C)=C\C < C=C(N)P(Br)/N=C(\C)CC < C=C(N)C(C)P(Br)C(=C)N < [CH-]=C([NH3+])P(Br)N/C(C)=C\C
0.00, 0.08 ± 0.03, 0.17 ± 0.03, 0.58 ± 0.03, 2.79 ± 0.03

---

C=C(C)C(O)C(=N)F < CC(/C=C(\N)F)=C\O < CC1=C[C@](N)(F)[C@H]1O < C[C@]12C[C@](N)(F)[C@H]1O2
0.00, 0.22 ± 0.02, 0.33 ± 0.02, 0.94 ± 0.02

---

CCC1(C)OCC(=O)C1=N < CC1=C(C(O)C=O)NCC1 < C[C@]12CCN=C1[C@@H](O)CO2 < C[C@]12CCN[C@@H]1C(=O)CO2 ≈ CC12CCNC1=C(O)CO2 < C=NC1=C(O)COC1(C)C < C[C@]12CC=[NH+][C-]1[C@H](O)CO2
0.00, 0.10 ± 0.03, 0.18 ± 0.03, 0.50 ± 0.03, 0.50 ± 0.03, 0.55 ± 0.03, 1.71 ± 0.03

---

C[Si](C)(C)CCC=O < C[Si](C)(C)/C=C/CO < C[Si](C)(C)[C@H]1C[C@@H]1O < C[Si](C)(C)CC1CO1
0.00, 0.49 ± 0.02, 0.74 ± 0.02, 0.92 ± 0.02

---

O=C1CCCCC1F < C[C@H]1CCC(=O)[C@H]1F < CC1CC/C(=C/F)O1 < C=CCC/C(O)=C/F < C=C(O)C(F)C1CC1
0.00, 0.17 ± 0.02, 0.93 ± 0.02, 1.37 ± 0.02, 1.52 ± 0.02

---

CC(=O)C=C(C)C < CC/C=C\C(C)=O < CC1=CC(C)CO1 < CC#CC(C)CO < CC1=C[C-](C)C[OH+]1
0.00, 0.18 ± 0.01, 0.20 ± 0.01, 1.24 ± 0.01, 3.59 ± 0.01

---

CSC1=CC(C#[N+][O-])CC1 < C=C(C=C=C(C)N=O)SC < C/C=C(\C=C=CN=O)SC < CC/C(=C\C#CN=O)SC < CSC1(C=C=CN=O)CC1 < CSC1C=C=C(N=O)CC1
0.00, 1.38 ± 0.03, 1.56 ± 0.03, 1.74 ± 0.03, 1.90 ± 0.03, 1.93 ± 0.03

---

NCOC(=O)ON < NCOC1(O)NO1 < NOC1(O)NCO1
0.00, 1.24 ± 0.02, 1.31 ± 0.02

---

C[Si]1(ON)CO1 < C[Si]1(CO)NO1 < C/[Si](=C/O)ON < C[SiH](CO)N=O < C/[Si](CO)=[NH+]/[O-] < C/[Si](=C/O)NO < C=[Si](CO)NO
0.00, 0.49 ± 0.02, 1.82 ± 0.02, 1.97 ± 0.09, 2.07 ± 0.02, 2.24 ± 0.02, 2.30 ± 0.02

---

O=C(O)CS < OC(O)=CS < OC1(O)CS1 < OC1(S)CO1
0.00, 0.81 ± 0.02, 1.08 ± 0.02, 1.76 ± 0.02